Loss of hydrogen, calculated reaction energy and barrier (gas phase, electronic energies; reactants and products apart; closed-shell steps only; ±0.4 kcal/mol)

(reaction energy, barrier; kcal/mol)
O=C=NCCO>>O=C=NCC=O.[H][H]  25.6  94.1
CC1SOCC/C1=C\S>>CC1=C(C=S)CCOS1.[H][H]  25.0  76.5
C=C(CO)CBr>>C=C(C=O)CBr.[H][H]  22.5  92.3
C[C@H](CN)[C@H](O)[SiH2]N>>C[C@@H]1CN[Si@@H](N)[C@H]1O.[H][H]  -3.3  47.7
CO[SiH2]C(C)(O)F>>CO[Si@H]1O[C@]1(C)F.[H][H]  20.4  63.0
CC(N)[SiH2]C(N)N>>C[C@H](N)[Si@@H]1N[C@@H]1N.[H][H]  33.3  74.3
C[BH2-]/[NH+]=C(/C)S>>C/[BH-]=N/C(C)=[SH+].[H][H]  20.0  46.5
O=C=NCO>>O=C=NC=O.[H][H]  19.0  91.0
C[BH2-]/[NH+]=C(/C)S>>C=C(S)NBC.[H][H]  8.3  84.6
C=C(C)C(=O)C(O)O>>C=C(C)C(=O)C(=O)O.[H][H]  12.7  89.4
BO.CN=C=O>>B=O.CN=C=O.[H][H]  14.3  53.4
C[BH2-]/[NH+]=C(/C)S>>CBNC(C)=S.[H][H]  -4.6  9.2